Calculated reactions, lowest barriers found (gas phase, no zero-point energy; reactants and products apart; from a machine-learned potential)

Reactant: BC.C=CC=O
Product: CBC(C)C=O
Barrier: -3.5 ± 0.4 kcal/mol
Reaction energy: -34.2 ± 0.4 kcal/mol

Reactant: BC.C=CC=O
Product: CBCCC=O
Barrier: -1.2 ± 0.4 kcal/mol
Reaction energy: -31.8 ± 0.4 kcal/mol

Reactant: BC.C=CC=O
Product: BC(C=O)CC
Barrier: 12.7 ± 0.4 kcal/mol
Reaction energy: -21.5 ± 0.4 kcal/mol

Reactant: BC.C=CC=O
Product: BCC(C)C=O
Barrier: 21.4 ± 0.5 kcal/mol
Reaction energy: -21.1 ± 0.4 kcal/mol

Reactant: BC.C=CC=O
Product: CB/C=C/C=O.[H][H]
Barrier: 21.6 ± 0.4 kcal/mol
Reaction energy: -0.6 ± 0.4 kcal/mol

Reactant: BC.C=CC=O
Product: C=C(BC)C=O.[H][H]
Barrier: 22.9 ± 0.5 kcal/mol
Reaction energy: -1.6 ± 0.4 kcal/mol

Reactant: BC.C=CC=O
Product: CBC/C=C\O
Barrier: 38.3 ± 0.4 kcal/mol
Reaction energy: -26.9 ± 0.4 kcal/mol

Reactant: BC.C=CC=O
Product: BCC(O)C=C
Barrier: 73.2 ± 0.6 kcal/mol
Reaction energy: -10.4 ± 0.4 kcal/mol


Reactant: BC.O=C/C=C/c1ccco1
Product: CBC(C=O)Cc1ccco1
Barrier: 0.4 ± 0.8 kcal/mol
Reaction energy: -28.8 ± 0.8 kcal/mol

Reactant: BC.O=C/C=C/c1ccco1
Product: C[BH-]1[O+]=CCC1c1ccco1
Barrier: 7.0 ± 0.8 kcal/mol
Reaction energy: -37.9 ± 0.8 kcal/mol

Reactant: BC.O=C/C=C/c1ccco1
Product: CBC(C=O)/C=C1\CC=CO1
Barrier: 24.1 ± 0.8 kcal/mol
Reaction energy: -13.8 ± 0.8 kcal/mol

Reactant: BC.O=C/C=C/c1ccco1
Product: CBC(/C=C\O)c1ccco1
Barrier: 34.3 ± 0.8 kcal/mol
Reaction energy: -18.9 ± 0.8 kcal/mol

Reactant: BC.O=C/C=C/c1ccco1
Product: BCC1(/C=C/C=O)C=CCO1
Barrier: 51.5 ± 0.8 kcal/mol
Reaction energy: +3.0 ± 0.8 kcal/mol

Reactant: BC.O=C/C=C/c1ccco1
Product: CB[O+]1[CH-]C=CC1/C=C/C=O
Barrier: 60.2 ± 1.0 kcal/mol
Reaction energy: +38.7 ± 0.8 kcal/mol


Reactant: C=P(C)(C)C.O=C/C=C/C(F)F
Product: CP1(C)(C)CC(C(F)F)C=CO1
Barrier: 0.6 ± 0.8 kcal/mol
Reaction energy: -40.8 ± 0.8 kcal/mol

Reactant: C=P(C)(C)C.O=C/C=C/C(F)F
Product: CP1(C)(C)COC=CC1C(F)F
Barrier: 39.8 ± 0.8 kcal/mol
Reaction energy: +0.8 ± 0.8 kcal/mol


Reactant: C=P(C)(C)C.O=C/C=C/CO
Product: CP(C)(C)(C)OC/C=C/C=O
Barrier: -3.2 ± 0.8 kcal/mol
Reaction energy: -22.3 ± 0.8 kcal/mol


Reactant: C=P(C)(C)C.O=C/C=C/C=O
Product: CP1(C)(C)CC(/C=C/C=O)O1
Barrier: -6.5 ± 0.8 kcal/mol
Reaction energy: -30.9 ± 0.8 kcal/mol

Reactant: C=P(C)(C)C.O=C/C=C/C=O
Product: CP1(C)(C)CC(C=O)C1C=O
Barrier: 2.3 ± 0.8 kcal/mol
Reaction energy: -17.2 ± 0.8 kcal/mol

Reactant: C=P(C)(C)C.O=C/C=C/C=O
Product: CP(C)(C)(C)OC=C=CC=O
Barrier: 13.3 ± 0.8 kcal/mol
Reaction energy: -6.2 ± 0.8 kcal/mol

Reactant: C=P(C)(C)C.O=C/C=C/C=O
Product: C=P(C)(C)CC(C=O)/C=C\O
Barrier: 50.4 ± 0.8 kcal/mol
Reaction energy: -13.8 ± 0.8 kcal/mol


Reactant: C=CC=O.O=[N+]([O-])O
Product: C=CC(O)O[N+](=O)[O-]
Barrier: 17.7 ± 0.6 kcal/mol
Reaction energy: -9.5 ± 0.6 kcal/mol

Reactant: C=CC=O.O=[N+]([O-])O
Product: O=CC1CON(O)O1
Barrier: 29.6 ± 0.6 kcal/mol
Reaction energy: -5.1 ± 0.6 kcal/mol